Isomers, calculated energies in kJ/mol (gas phase, electronic energies; best shapes found; machine-learned potential)

C1=CCC=CNC=1 < C#C[C@@H]1N[C@@H]1C=C < C=C=CNC=C=C < C#C/C=[NH+]\[CH-]C=C < C=CC1C2[C-]=C[NH+]21 < C#C[C@@H]1[NH2+][C@@H]1[C-]=C
0, 85 ± 2, 104 ± 2, 107 ± 2, 364 ± 2, 385 ± 2

CO/C(C)=N/CS(C)(=O)=O < CO/C(C)=[NH+]/C=S(C)(=O)[O-] < C=S(=O)(O)C/N=C(\C)OC < CO/C(C)=N/C=S(C)(=O)O < COC1(C)N=C[SH](C)(=O)O1
0, 149 ± 3, 192 ± 3, 195 ± 3, 276 ± 3

C1=C2CCCC2CC1 < C=CC1=C(C)CCC1 < C=C1CCC/C1=C\C < C=CC1CCCC1=C < C=C[C@@]12CCC[C@@H]1C2 < C#CCCC/C=C/C
0, 23 ± 1, 39 ± 1, 59 ± 1, 76 ± 1, 174 ± 1

CCC(=O)N(C)CN < CC/C(=N\CN)OC < C/C=C(/NCN)OC
0, 72 ± 2, 130 ± 2